Addition, calculated (gas phase, electronic energies; relative to separate molecules; closed-shell steps only)

barrier in kJ/mol
CC(=O)O.CC(C)CN=C=N>>CC(C)C(N=C=N)C(C)(O)O  351 ± 3
C[Si](C)(C)CN=C=N.F>>C[Si](C)(C)C/N=C(/N)F  85 ± 3
C=P.N=C=NC[SiH3]>>CPN=C=NC[SiH3]  149 ± 2
Br.O=C1C=C(F)C(=O)N1>>O=C1NC(O)(Br)C=C1F  74 ± 3
C1=CCC=C1.O=C1C=C(CCl)C(=O)N1>>O=C1NC(=O)[C@H]([C@@H]2C=CCC2)/C1=C/Cl  135 ± 4
CCO.O=C1C=C(F)C(=O)N1>>O=C1CC(F)(CCO)C(=O)N1  325 ± 3